Calculated reactions, lowest barriers found (gas phase, no zero-point energy; relative to separate molecules; products apart, ions in contact; closed-shell steps only; from a machine-learned potential, ±0.7 kcal/mol)

Reactions of Fc1ccccn1.c1cc[nH]c1
→ F[C@@]12C=C[C@@H](C=N1)[C@@H]1C=CN[C@@H]12: ΔE = 17.7 kcal/mol, barrier 38.9 kcal/mol  ([4+2] cycloaddition)
→ F[C@@]12C=C[C@@H](C=N1)[C@H]1C=CN[C@H]12: ΔE = 17.3 kcal/mol, barrier 39.5 kcal/mol  ([4+2] cycloaddition)
→ FC1=N[C@@H]2C=C[C@H]1[C@H]1NC=C[C@H]12: ΔE = 16.4 kcal/mol, barrier 41.4 kcal/mol  ([4+2] cycloaddition)
→ FC1=N[C@@H]2C=C[C@H]1[C@@H]1NC=C[C@@H]12: ΔE = 16.4 kcal/mol, barrier 41.7 kcal/mol  ([4+2] cycloaddition)
→ F[C@@]12C=C[C@@H](C=N1)[C@@H]1NC=C[C@@H]12: ΔE = 17.8 kcal/mol, barrier 42.1 kcal/mol  ([4+2] cycloaddition)
→ FC1=C[C@@H]2[C@H](C=N1)[C@@H]1C=C[C@H]2N1: ΔE = 29.8 kcal/mol, barrier 46.7 kcal/mol  ([4+2] cycloaddition)
→ FC1(c2ccc[nH]2)C=CCC=N1: ΔE = 7.6 kcal/mol, barrier 50.1 kcal/mol  (addition)
→ FC1=NCC=CC1c1ccc[nH]1: ΔE = 4.1 kcal/mol, barrier 55.5 kcal/mol  (addition)
→ Fc1cccc(C2C=CCN2)n1: ΔE = 1.1 kcal/mol, barrier 56.5 kcal/mol  (addition)
→ Fc1cc(C2C=CCN2)ccn1: ΔE = 3.0 kcal/mol, barrier 60.7 kcal/mol  (addition)
→ F[C@@H]1C=C[C@@H](c2cc[nH]c2)C=N1: ΔE = 12.2 kcal/mol, barrier 63.4 kcal/mol  (addition)


Reactions of C=P.CCc1ccccn1
→ CCC1=N[C@@H]2C=C[C@H]1PC2: ΔE = -15.5 kcal/mol, barrier 14.5 kcal/mol  ([4+2] cycloaddition)
→ CCC1=N[C@@H]2C=C[C@H]1CP2: ΔE = -12.7 kcal/mol, barrier 15.4 kcal/mol  ([4+2] cycloaddition)
→ CC[C@@]12C=C[C@@H](C=N1)PC2: ΔE = -13.5 kcal/mol, barrier 15.9 kcal/mol  ([4+2] cycloaddition)
→ CCC1=CC2C=CN1PC2: ΔE = -1.6 kcal/mol, barrier 28.0 kcal/mol  ([4+2] cycloaddition)
→ C=PC1C=CCC(CC)=N1: ΔE = 5.2 kcal/mol, barrier 41.9 kcal/mol  (addition)
→ C=P[C@@H]1C=CC=N[C@H]1CC: ΔE = 8.4 kcal/mol, barrier 42.2 kcal/mol  (addition)
→ C=PC1(CC)C=CCC=N1: ΔE = 7.5 kcal/mol, barrier 43.3 kcal/mol  (addition)


Reactions of O=C1C=C(c2ccco2)C([O-])(F)O1
→ O=C1OC([O-])=CC1(F)c1ccco1: ΔE = 8.0 kcal/mol, barrier 12.6 kcal/mol  ([1,2] shift of a group)
→ O=C1OC([O-])=C/C1=C1\OC=CC1F: ΔE = 11.4 kcal/mol, barrier 24.5 kcal/mol  ([1,4] shift of a group)
→ O=C1C=C(c2ccco2)C(=O)O1.[F-]: ΔE = 6.2 kcal/mol, barrier 25.1 kcal/mol  (dissociation)


Reactions of COC(=S)CBr.SC1=COC1
→ CO[C@@H](CBr)S[C@@H]1OCC1=S: ΔE = -16.2 kcal/mol, barrier 21.2 kcal/mol  (addition)
→ CO[C@@](S)(CBr)[C@H]1OCC1=S: ΔE = -17.3 kcal/mol, barrier 22.5 kcal/mol  (addition)
→ CO[C@@](S)(CBr)[C@@H]1OCC1=S: ΔE = -16.8 kcal/mol, barrier 24.3 kcal/mol  (addition)
→ CO[C@@]1(CBr)S[C@H]2OC[C@]21S: ΔE = -20.9 kcal/mol, barrier 30.6 kcal/mol  ([2+2] cycloaddition)
→ CO/C(=C/Br)SC1(S)COC1: ΔE = -7.7 kcal/mol, barrier 36.9 kcal/mol  (addition)
→ CO.S=C(CBr)SC1=COC1: ΔE = 1.7 kcal/mol, barrier 40.8 kcal/mol


Reactions of CC1=C(Br)C(Cl)P1C
→ C/P=C(C)/C(Br)=C/Cl: ΔE = 10.6 kcal/mol, barrier 25.7 kcal/mol  (ring opening)
→ C/P=C(C)\C(Br)=C\Cl: ΔE = 10.7 kcal/mol, barrier 31.8 kcal/mol  (ring opening)
→ CP1C=C(Br)C1(C)Cl: ΔE = 1.8 kcal/mol, barrier 53.8 kcal/mol  ([1,3] shift of a group)
→ CC1=C(Br)C1P(C)Cl: ΔE = 18.5 kcal/mol, barrier 56.2 kcal/mol
→ C=C1C(Br)=CP1C.Cl: ΔE = 20.6 kcal/mol, barrier 57.5 kcal/mol  (loss of hydrogen chloride)
→ CC1(Br)C2=P1(C)C2Cl: ΔE = 47.1 kcal/mol, barrier 59.9 kcal/mol
→ CC1=C(C(Cl)Br)P1C: ΔE = 22.4 kcal/mol, barrier 66.0 kcal/mol
→ C.CC1=C(Br)C(Cl)=P1: ΔE = 48.3 kcal/mol, barrier 81.8 kcal/mol  (loss of methane)


Reactions of CC#CC(C=[N+]([O-])[O-])SC
→ CC#C/C(=C/N([O-])O)SC: ΔE = 17.6 kcal/mol, barrier 24.1 kcal/mol  ([1,4] hydrogen shift)
→ CS/C=C/[N+](=O)[O-].[C-]#CC: ΔE = 40.4 kcal/mol, barrier 43.7 kcal/mol  (dissociation)
→ CC#CC([S-])/C=[N+](/[O-])OC: ΔE = 14.6 kcal/mol, barrier 65.8 kcal/mol  ([1,5] shift of a group)
→ CC#CC(/C=N/[O-])S(C)=O: ΔE = -0.9 kcal/mol, barrier 67.0 kcal/mol  ([1,4] shift of a group)


Reactions of C[C@@]1(B2CC2)C[C@@H]1F
→ C=CB[C@]1(C)C[C@@H]1F: ΔE = -12.1 kcal/mol, barrier 42.1 kcal/mol
→ C=C(CCF)B1CC1: ΔE = -6.6 kcal/mol, barrier 59.3 kcal/mol
→ CC1(B2CC2)C=C1.F: ΔE = 39.1 kcal/mol, barrier 81.2 kcal/mol  (loss of hydrogen fluoride)


Reactions of FC1=CC=NSC1
→ FC1=CCN=[S+][CH-]1: ΔE = 24.5 kcal/mol, barrier 54.4 kcal/mol  (hydrogen shift)
→ FC1=CSNC=C1: ΔE = 8.9 kcal/mol, barrier 56.9 kcal/mol  ([1,5] hydrogen shift)
→ FC1=C[C]NSC1: ΔE = 37.5 kcal/mol, barrier 77.7 kcal/mol  ([1,2] hydrogen shift)
→ C1=CC=NSC=1.F: ΔE = 40.9 kcal/mol, barrier 84.5 kcal/mol  (loss of hydrogen fluoride)


Reactions of CCN(C#CN)CO
→ C=O.CCN=C=CN: ΔE = 9.0 kcal/mol, barrier 33.0 kcal/mol  (loss of formaldehyde)
→ C=O.CCNC#CN: ΔE = 20.2 kcal/mol, barrier 47.3 kcal/mol  (loss of formaldehyde)
→ NC1[C]N(CO)CC1: ΔE = -6.8 kcal/mol, barrier 49.5 kcal/mol
→ CCN=C=C(N)CO: ΔE = -13.6 kcal/mol, barrier 65.5 kcal/mol  ([1,3] shift of a group)


Reactions of Cc1ccccn1.Cl
→ CC1=CC=CC(Cl)N1: ΔE = 5.8 kcal/mol, barrier 9.2 kcal/mol  (addition)
→ CC1=NC(Cl)C=CC1: ΔE = 13.7 kcal/mol, barrier 41.0 kcal/mol  (addition)
→ CC1(Cl)CC=CC=N1: ΔE = 13.9 kcal/mol, barrier 47.7 kcal/mol  (addition)
→ CC1=CC=CCN1Cl: ΔE = 42.4 kcal/mol, barrier 83.0 kcal/mol  (addition)


Reactions of NCC1CN(O)CS1
→ NCC1C=NCS1.O: ΔE = -26.8 kcal/mol, barrier 60.6 kcal/mol  (loss of water)
→ [NH3+]C[C-]1CN(O)CS1: ΔE = 58.0 kcal/mol, barrier 63.0 kcal/mol  ([1,3] hydrogen shift)
→ NCC1CN=CS1.O: ΔE = -30.6 kcal/mol, barrier 70.1 kcal/mol  (loss of water)
→ N/C=C/CN(O)CS: ΔE = 15.5 kcal/mol, barrier 72.4 kcal/mol
→ NC/C=C/N(O)CS: ΔE = 18.6 kcal/mol, barrier 80.7 kcal/mol
→ CSC(CN)CN=O: ΔE = 19.5 kcal/mol, barrier 104.1 kcal/mol


Reactions of C#Cc1ccccn1.CBC
→ CB(C)/C=C/c1ccccn1: ΔE = -52.8 kcal/mol, barrier 6.9 kcal/mol  (addition)
→ C#CC1=CCC(B(C)C)C=N1: ΔE = -1.0 kcal/mol, barrier 21.2 kcal/mol  (addition)
→ C#C[C@@H]1C=C[C@@H](B(C)C)C=N1: ΔE = 2.8 kcal/mol, barrier 35.6 kcal/mol  (addition)
→ C#CC1=CC(B(C)C)C=CN1: ΔE = -4.2 kcal/mol, barrier 57.0 kcal/mol  (addition)
→ C#CC1=NCC=CC1CBC: ΔE = 10.5 kcal/mol, barrier 60.6 kcal/mol  (addition)